Computed barriers and reaction energies (electronic energies, gas phase; relative to separate molecules; products apart, ions in contact; closed-shell steps only; machine-learned potential)

CC(=O)C(C)[BH:1][CH:2](C)[CH3:3] → CC(=O)C(C)[BH:1][CH2:3][CH2:2]C (rearrangement): broken B1–C2, B1–H4, C3–H5; formed B1–C3, B1–H5, C2–H4; Ea = 27.2 ± 0.6 kcal/mol, energy change -0.4 ± 0.6 kcal/mol

CC(C)BC(C)C([CH3:1])=[O:2] → CC(C)BC(C)C(=[CH2:1])[OH:2] ([1,3] hydrogen shift): broken C1–H3; formed O2–H3; Ea = 67.8 ± 0.6 kcal/mol, energy change 12.6 ± 0.6 kcal/mol

* * *

CC1([SH:4])C[C:1](C)=[C:2]=[C:3](C)C1 → C[C@]12C[C@@:1]3(C)[C@H:2]([C@@:3]3(C)C1)[S:4]2 (rearrangement): broken S4–H5; formed C1–C3, C2–S4, C2–H5; Ea = 40.5 ± 0.7 kcal/mol, energy change -47.0 ± 0.7 kcal/mol

CC1=C=C(C)[CH2:1][C:2](C)([SH:3])C1 → CC(=C=C(C)[CH3:1])C[C:2](C)=[S:3] (rearrangement): broken C1–C2, S3–H4; formed C1–H4; Ea = 69.4 ± 0.7 kcal/mol, energy change -11.6 ± 0.7 kcal/mol

CC1=[C:1]=[C:2](C)CC(S)([CH3:3])C1 → CC1=[CH:1][C@:2]2(C)C[C@](S)(C1)[CH2:3]2 (rearrangement): broken C3–H4; formed C1–H4, C2–C3; Ea = 86.0 ± 2.1 kcal/mol, energy change -33.4 ± 0.7 kcal/mol

* * *

CC(C)(C)[CH2:1]F.O=[C:2]1C[S:3]1 → CC(C)(C)[CH:1](F)[C:2](=O)C[SH:3] (two become one): broken C1–H4, C2–S3; formed C1–C2, H4–S3; Ea = 43.7 ± 0.7 kcal/mol, energy change -26.4 ± 0.7 kcal/mol

CC(C)(C)[CH2:1][F:2].O=[C:3]1C[S:4]1 → CC(C)(C)[CH2:1][S:4]C[C:3](=O)[F:2] (two become one): broken C1–F2, C3–S4; formed C1–S4, F2–C3; Ea = 52.6 ± 0.7 kcal/mol, energy change -38.6 ± 0.7 kcal/mol

* * *

FC1=C[C:2]#S#C1.O=CC(=O)[CH2:1]O → FC1=C=[S+][CH:2]=C1.O=C/C([O-])=[CH:1]\O (hydrogen transfer between molecules): broken C1–H3; formed H3–C2; Ea = 5.2 ± 2.2 kcal/mol, energy change -28.1 ± 2.2 kcal/mol

FC1=C[C:2]#S#[C:3]1.O=CC(=O)C[OH:1] → O=CC(=O)C[O:1][C@:3]12S[C@H:2]1C=C2F (two become one): broken O1–H4; formed O1–C3, H4–C2, C2–C3; Ea = 44.4 ± 0.8 kcal/mol, energy change -47.4 ± 0.8 kcal/mol

* * *

C/[CH:1]=[CH:2]/N=[C:3]=C=[S:4] → C[C@H:1]1[C@@H:2]2N=[C:3]2[C][S:4]1 (rearrangement): formed C1–S4, C2–C3; Ea = 47.4 ± 2.1 kcal/mol, energy change 39.1 ± 2.1 kcal/mol

C/[CH:1]=[CH:2]/[N:3]=C=[C:4]=S → C[C:1]#[CH:2].S=[CH:4]C#[N:3] (fragmentation): broken C1–H5, C2–N3; formed C4–H5; Ea = 50.4 ± 2.1 kcal/mol, energy change 5.0 ± 2.1 kcal/mol

S=C=[C:2]=N/C=C/[CH3:1] → S=C=[CH:2]/N=C/C=[CH2:1] ([1,5] hydrogen shift): broken C1–H3; formed C2–H3; Ea = 77.0 ± 2.1 kcal/mol, energy change -14.6 ± 2.1 kcal/mol

* * *

C#Cc1cc[c:1]([SiH3])[nH:2]1 → C#CC1=[N:2][CH:1]([SiH3])C=C1 ([1,5] hydrogen shift): broken N2–H3; formed C1–H3; Ea = 49.9 ± 0.6 kcal/mol, energy change 15.8 ± 0.6 kcal/mol

* * *

CC(=[O:1])[CH:2](C)[C:3](=S)[SH:4] → C/C([OH:1])=[CH:2]\C.S=[C:3]=[S:4] (fragmentation): broken C2–C3, S4–H5; formed O1–H5; Ea = 26.5 ± 0.6 kcal/mol, energy change 6.8 ± 0.6 kcal/mol

CC(=[O:1])[CH:2](C)[C:3](=S)[SH:4] → C/C([OH:1])=[CH:2]/C.S=[C:3]=[S:4] (fragmentation): broken C2–C3, S4–H5; formed O1–H5; Ea = 27.8 ± 0.6 kcal/mol, energy change 5.7 ± 0.6 kcal/mol

CC(=O)[CH:1](C)C(S)=[S:2] → CC(=O)[C:1](C)=C(S)[SH:2] ([1,3] hydrogen shift): broken C1–H3; formed S2–H3; Ea = 53.3 ± 0.6 kcal/mol, energy change 8.3 ± 0.6 kcal/mol

CC(=[O:1])[CH:2](C)C(=S)S → C/C([OH:1])=[C:2](\C)C(=S)S ([1,3] hydrogen shift): broken C2–H3; formed O1–H3; Ea = 60.4 ± 0.6 kcal/mol, energy change -1.6 ± 0.6 kcal/mol

CC(C(=S)S)C([CH3:1])=[O:2] → CC(C(=S)S)C(=[CH2:1])[OH:2] ([1,3] hydrogen shift): broken C1–H3; formed O2–H3; Ea = 71.4 ± 0.6 kcal/mol, energy change 12.2 ± 0.6 kcal/mol

CC(C(=[S:3])[SH:4])[C:1](C)=[O:2] → C[C@@H]1C(=[S:4])[S:3][O:2][C@@H:1]1C (rearrangement): broken S4–H5; formed C1–H5, O2–S3; Ea = 83.8 ± 0.6 kcal/mol, energy change 8.8 ± 0.6 kcal/mol

* * *

N=C1C2C[CH2:3][N:2]2[C:1]1=O → N=C(C1C[CH:3]=[N:2]1)[CH:1]=O (rearrangement): broken C1–N2, C3–H4; formed C1–H4; Ea = 62.8 ± 0.6 kcal/mol, energy change -0.9 ± 0.6 kcal/mol

O=[C:3]1N2CCC2[C:2]1=[NH:1] → O=[CH:3]N1CCC1[C:2]#[N:1] (rearrangement): broken N1–H4, C2–C3; formed C3–H4; Ea = 76.0 ± 0.6 kcal/mol, energy change -23.3 ± 0.6 kcal/mol